Calculated reactions, lowest barriers found (gas phase, no zero-point energy; products apart; ±0.6 kcal/mol)

reaction, reaction energy, barrier (kcal/mol)
CC(C)[C@](C)(N)[C@H](N)O>>CC(C)C(C)(N)C=O.N,+12.3,38.5
CC(C)[C@](C)(N)[C@H](N)O>>CC(C)C(C)(N)C=N.O,+14.6,55.9
CC(C)[C@](C)(N)[C@H](N)O>>C[C-]([NH3+])C(C)C.NC=O,+69.8,58.6
CC(C)[C@](C)(N)[C@H](N)O>>CC(=N)C(N)C(C)C.O,+11.2,68.7
CC(C)[C@](C)(N)[C@H](N)O>>C=C(C(C)C)C(N)O.N,+19.0,72.9
CC(C)[C@](C)(N)[C@H](N)O>>C[C-]([NH3+])C(C)C.N=CO,+80.5,74.7
FC1=NCSC1=S>>C=NC1(F)SC1=S,+35.1,48.0
FC1=NCSC1=S>>Fc1[nH+]csc1[S-],+17.9,60.6
FC1=NCSC1=S>>Fc1nc[sH+]c1[S-],+53.6,67.3
FC1=NCSC1=S>>Fc1ncsc1S,-3.0,79.9